Substituent effects on [R]C=CC(C)=O with formic acid (addition), computed (gas phase, electronic energies; relative to separate molecules; lowest routes found; machine-learned potential, ±0.5 kcal/mol)

R = mercapto: CC(=O)/C=C/S.O=CO → CC(O)(/C=C/S)OC=O

R,barrier relative to R = H / kcal/mol,reaction energy / kcal/mol
cyclopropyl,0.4,-6.1
acetyl,2.1,-5.6
tert-butyl,1.5,-5.4
mercapto,2.3,-5.5
H,0.0,-7.0
propargyl,0.9,-6.2
methylthio,1.6,-5.1
(R = H: 10.1 kcal/mol)